Computed reactions, easiest found (electronic energies, gas phase; reactants and products apart; closed-shell steps only)

C/C=C(\N)NC.C=C1CCC1P
  CNC(=N)[C@@H](C)C[C@H]1CC[C@H]1P   barrier 1.25 ± 0.04 eV; reaction energy -1.47 ± 0.04 eV  (addition)

---

C/C=C(\C)C(C)(C)NC
  C=N.CCC(C)=C(C)C   barrier 2.07 ± 0.03 eV; reaction energy 0.71 ± 0.03 eV
  C=C(C)/C(C)=C/C.CN   barrier 3.05 ± 0.03 eV; reaction energy 0.64 ± 0.03 eV  (loss of methylamine)
  C.C=C(NC)/C(C)=C/C   barrier 3.67 ± 0.09 eV; reaction energy 0.53 ± 0.03 eV  (loss of methane)
  C.C/C=C(C)/C(C)=N\C   barrier 4.38 ± 0.03 eV; reaction energy 0.50 ± 0.03 eV  (loss of methane)

---

C/C(CO)=C(\C)[C@@]1(O)C[C@@H]1C
  C=C(C)C(O)/C(C)=C(/C)CO   barrier 3.04 ± 0.02 eV; reaction energy -0.23 ± 0.02 eV